[1,3] hydrogen shift: 6 computed examples (electronic energies, gas phase; closed-shell steps only; from a machine-learned potential, ±2 kJ/mol)

barrier, reaction energy in kJ/mol
- CCC(F)(S)N(N)S → CCC(F)(S)N([NH3+])[S-]: 131, +69
- NC(=S)C(Cl)C=O → N=C(S)C(Cl)C=O: 172, +52
- CC(C)(NC(O)=S)C(=O)O → CC(C)(/N=C(\O)S)C(=O)O: 183, +73
- N=C([O-])CC(F)F → N/C([O-])=C/C(F)F: 215, +26
- C/C=C1\CCNC(=C=S)C1 → C/C=C1/C=C(C=S)NCC1: 251, -93
- CCC(=O)/C=C/[SiH2]N → CCC(O)=C=C[SiH2]N: 301, +101